Calculated relative energies of isomers, kJ/mol (electronic energies, gas phase; best shapes found; ±3 kJ/mol)

C[Si]1(C)CC(S)=CC=CO1 < C[Si](C)(C)c1ccc(S)o1 < C[Si](C)(C)C=C=CC(=O)S < C[Si](C)(C)C(=O)/C=C\C=S < C[Si]1(C)C[C@]12C=C[C@H](S)O2
0, 79, 151, 175, 256

CC1=NC(OO)=N[C@H](C)[C@H]1C < C=C1N=C(OO)N[C@H](C)[C@H]1C < C=CN/C(=N\C(C)=C/C)OO
0, 3, 101

CC(=C/N)/C=C1/CCC(C)O1 < CC(=C\N)/C=C1\CCC(C)O1 < C/C=C/[C@@]1(C=N)CC[C@@H](C)O1 < CC1=C[C@]2(CC[C@@H](C)O2)[C@@H]1N < C[C@@H]1CC[C@]2(C[C@@]3(C)N[C@@H]23)O1 < CC1=CC(CCC(C)O)=C1N
0, 10, 26, 59, 102, 235

C=C/N=C(\N)CF < C=C/N=C(/N)CF < NC1(CF)CC=N1
0, 5, 58

CSCOC(=O)CCF < O=C(CCF)CSCO < CSCO[C@]1(O)C[C@@H]1F
0, 44, 164

Cc1ccc(C2=CCC(=O)O2)cc1 < Cc1ccc(-c2ccc(O)o2)cc1 < Cc1ccc(/C(O)=C/C=C=O)cc1
0, 46, 115

CNC(=N)CCN < C/N=C(\N)CCN < CNC1(N)CCN1
0, 1, 83

C/N=C/C(CO)=C(\C)SC#N < CC1=C(CO)C(N=C=S)N1C < CN1C=C(CO)C1(C)SC#N
0, 30, 52

COC[C@]1(C)C[C@H](N)P1C < COCC(C)(C)P(C)C=N < CO/C=C(/C)CC(N)PC < C=P[C@@H](N)C[C@@H](C)COC
0, 3, 22, 42

C/N=C1/CO[SiH2]C1 < C/N=C(/C=O)C[SiH3] < C/[NH+]=C(/C=O)C[SiH2-]
0, 131, 229